Calculated reactions and barriers (gas phase, no zero-point energy; reactants and products apart)

C/C(N)=[N:1]/C(C(=O)C(C)C)[SH:2] → C/C(N)=[NH+:1]/C(C(=O)C(C)C)[S-:2] ([1,3] hydrogen shift): broken S2–H3; formed N1–H3; reaction energy 7 ± 3 kJ/mol; activation energy 111 ± 3 kJ/mol

CC(C)C(=O)C(S)/N=[C:2](/[CH3:1])[NH2:3] → CC(C)C(=O)C(S)N=[C:2]=[NH:3].[CH4:1] (loss of methane): broken C1–C2, N3–H4; formed C1–H4; reaction energy 106 ± 3 kJ/mol; activation energy 431 ± 3 kJ/mol

* * *

CC(O)(CF)[O:3][CH2:2][NH:1]C → CC(O)(CF)[OH:3].C[N:1]=[CH2:2] (fragmentation): broken N1–H4, C2–O3; formed O3–H4; reaction energy 44 ± 3 kJ/mol; activation energy 184 ± 3 kJ/mol

CNC[O:1][C:2](C)(CF)[OH:3] → CNC[OH:1].C[C:2](CF)=[O:3] (fragmentation): broken O1–C2, O3–H4; formed O1–H4; reaction energy 41 ± 3 kJ/mol; activation energy 190 ± 3 kJ/mol

CNCO[C:1](CF)([CH3:2])[OH:3] → CNCO[C:1](CF)=[O:3].[CH4:2] (loss of methane): broken C1–C2, O3–H4; formed C2–H4; reaction energy -13 ± 3 kJ/mol; activation energy 341 ± 3 kJ/mol

* * *

C[CH:3]=[C:4](Cl)Cl.Sn1[nH][nH][nH:2]n[n:1]1 → C[CH:3]([n:1]1n[n:2][nH][nH]n1S)[CH:4](Cl)Cl (addition): broken N2–H5; formed N1–C3, H5–C4; reaction energy -132 ± 4 kJ/mol; activation energy 163 ± 4 kJ/mol

* * *

N=C[SiH2]C(=O)[C:1]#C[SH:2] → N=C[SiH2]C(=O)[CH:1]=C=[S:2] (rearrangement): broken S2–H3; formed C1–H3; reaction energy -77 ± 2 kJ/mol; activation energy 191 ± 2 kJ/mol

N=C[SiH2:1]C(C#[C:3]S)=[O:2] → N=C[SiH:1]1C(=C=[CH:3]S)[O:2]1 (rearrangement): broken Si1–H4; formed Si1–O2, C3–H4; reaction energy -17 ± 2 kJ/mol; activation energy 198 ± 2 kJ/mol

O=C(C#CS)[SiH2:2]C=[NH:1] → O=C(C#CS)/[SiH:2]=C/[NH2:1] ([1,3] hydrogen shift): broken Si2–H3; formed N1–H3; reaction energy 58 ± 2 kJ/mol; activation energy 206 ± 3 kJ/mol

* * *

CC(C)=CC([NH:1]C)=[NH:2] → CC(C)=C/C(=[N:1]\C)[NH2:2] ([1,3] hydrogen shift): broken N1–H3; formed N2–H3; reaction energy 6 ± 2 kJ/mol; activation energy 189 ± 2 kJ/mol

CC(C)=C[C:2]([NH:1]C)=[NH:3] → CC(C)=C[C:2]#[N:3].C[NH2:1] (loss of methylamine): broken N1–C2, N3–H4; formed N1–H4; reaction energy 47 ± 2 kJ/mol; activation energy 268 ± 2 kJ/mol

C[NH:1]C(=N)[CH:2]=[C:3](C)C → C[N:1]1C(=N)[CH:2]1[CH:3](C)C (rearrangement): broken N1–H4; formed N1–C2, C3–H4; reaction energy 123 ± 2 kJ/mol; activation energy 332 ± 9 kJ/mol

* * *

C=[C:1]=C(OCO)/C(C)=C(/N)[CH3:2] → C=[CH:1]/C(OCO)=C(/C)C(N)=[CH2:2] ([1,5] hydrogen shift): broken C2–H3; formed C1–H3; reaction energy -57 ± 3 kJ/mol; activation energy 112 ± 3 kJ/mol